Calculated reactions (gas phase, electronic energies; machine-learned potential)

{"reactant": "CC(C)(N)CC(=S)C(=O)BS", "reactions_kcal_mol": [{"product": "CC1(C)CC(=S)C2([NH2+]1)O[BH-]2S", "barrier": 19.4, "error": 0.8}, {"product": "CC(C)(N)CC(=S)C1(O)BS1", "barrier": 27.7, "error": 2.1}, {"product": "CC1(C)CC(/C(O)=[BH-]\\S)=[S+]N1", "barrier": 51.8, "error": 0.9}, {"product": "CC(C)(N)CC12[SH+][B-]1(S)C2=O", "barrier": 53.5, "error": 2.1}]}